Easiest reactions found, calculated (electronic energies, gas phase; from a machine-learned potential)

# C=C/C=C(\C=O)N(C)C
1. CN(C)C1=COCC=C1; activation energy 27.7 ± 0.6 kcal/mol; ΔE = 0.8 ± 0.6 kcal/mol  (ring closure (ring of 6))
2. CN(C)C1(C=O)C=CC1; activation energy 30.8 ± 0.6 kcal/mol; ΔE = 14.9 ± 0.7 kcal/mol  (ring closure (ring of 4))
3. C/C=C\C(=C=O)N(C)C; activation energy 34.5 ± 0.6 kcal/mol; ΔE = 8.2 ± 0.6 kcal/mol  ([1,5] hydrogen shift)
4. CN(C)[C@@]12C=CC[C@@H]1O2; activation energy 34.6 ± 0.6 kcal/mol; ΔE = 6.2 ± 0.6 kcal/mol
5. CN(C)C1=CO[C@@H]2C[C@H]12; activation energy 56.6 ± 2.1 kcal/mol; ΔE = 11.6 ± 0.6 kcal/mol